Calculated reactions, lowest barriers found (gas phase, no zero-point energy; reactants and products apart; machine-learned potential, ±3 kJ/mol)

C=C(S[C@@H](C)CC)[C@H](N)OC

| product | barrier (kJ/mol) | reaction energy (kJ/mol) | kind |
|---|---|---|---|
| C/C=C\C.COC(N)C(C)=S | 192 | 82 |  |
| C=C(C=N)SC(C)CC.CO | 236 | 67 | loss of methanol |

---

BC1(O)CC1.CC(C)([SiH3])S

| product | barrier (kJ/mol) | reaction energy (kJ/mol) | kind |
|---|---|---|---|
| C=CC(O)[BH2-][SH+]C(C)(C)[SiH3] | 200 | -81 |  |

---

CO/C=C(/N)NCCO

| product | barrier (kJ/mol) | reaction energy (kJ/mol) | kind |
|---|---|---|---|
| COCC1(N)NCCO1 | 176 | -49 |  |
| CO/C=C(/[NH3+])[N-]CCO | 227 | 191 | [1,3] hydrogen shift |
| CO/C=C(/[NH-])[NH2+]CCO | 234 | 142 | [1,3] hydrogen shift |
| C=CN/C(N)=C\OC.O | 326 | 44 | loss of water |
| C=O.CN/C(N)=C\OC | 430 | 97 | loss of formaldehyde |